Calculated relative energies of isomers, eV (gas phase, no zero-point energy; best shapes found; from a machine-learned potential, ±0.03 eV)

C/C(SO)=C(\Cl)C(=N)CC#N  0.00
CC(=S)/C(Cl)=C(/CC#N)NO  1.07
CC1SONC(CC#N)=C1Cl  1.31

CC(B(O)O)C(=O)CCO  0.00
CCC(=O)CC(O)B(O)O  0.04
C/C=C(/O)CC(O)B(O)O  0.66
CC[C@]1(O)C[C@H](B(O)O)O1  0.71